Lowest calculated barriers found (gas phase, no zero-point energy; products apart; ±0.5 kcal/mol)

product, reaction energy, barrier (kcal/mol)

Start: O/C=N/[SiH3]
O=CN[SiH3]	-12	34
N#CO.[SiH4]	+45	85